Computed activation energies (gas phase, no zero-point energy; closed-shell steps only; from a machine-learned potential, ±1.7 kJ/mol)

CC1(CO)[C@@H](O)CC[C@@H]1O

| product | barrier (kJ/mol) | kind |
|---|---|---|
| CC[C@H](O)[C@@](C)(C=O)CO | 362 |  |
| C[C@H](CO)[C@@H](O)CCC=O | 371 |  |
| C[C@@H](CO)[C@@H](O)CCC=O | 379 |  |
| C[C@@]1(CO)C(=O)CC[C@@H]1O.[H][H] | 386 | loss of hydrogen |